Lowest calculated barriers found (gas phase, electronic energies; products apart; machine-learned potential, ±1.2 kJ/mol)

From O=C(O)CCCO
* OC1(O)CCCO1, barrier 175 kJ/mol   reaction energy 32 kJ/mol
* O.O=C1CCCO1, barrier 200 kJ/mol   reaction energy 27 kJ/mol
* C=CCC(=O)O.O, barrier 303 kJ/mol   reaction energy 59 kJ/mol
* C=C(O)O.C=CO, barrier 311 kJ/mol   reaction energy 198 kJ/mol
* OCCC=C(O)O, barrier 318 kJ/mol   reaction energy 95 kJ/mol
* CCCO.O=C=O, barrier 323 kJ/mol   reaction energy -14 kJ/mol
* O.O=C=CCCO, barrier 334 kJ/mol   reaction energy 161 kJ/mol
* C=CC(=O)O.CO, barrier 371 kJ/mol   reaction energy 116 kJ/mol
* CCCOC(=O)O, barrier 395 kJ/mol   reaction energy -19 kJ/mol
* C=O.CCC(=O)O, barrier 396 kJ/mol   reaction energy 81 kJ/mol
* OC1CCC1(O)O, barrier 406 kJ/mol   reaction energy 116 kJ/mol